Lowest calculated barriers found (electronic energies, gas phase; products apart; from a machine-learned potential)

# C=N[C@@H](C)[C@H](S)C=O
* C/C=N/C.O=CC=S, ΔE +23 ± 1 kcal/mol   barrier 41 ± 1 kcal/mol
* C/C=N/CO/C=C/S, ΔE +14 ± 1 kcal/mol   barrier 42 ± 1 kcal/mol
* C=CN=C.O/C=C/S, ΔE +32 ± 1 kcal/mol   barrier 56 ± 1 kcal/mol
* C/C=N/C.O=C=CS, ΔE +21 ± 1 kcal/mol   barrier 65 ± 1 kcal/mol
* CC1=NC[C@@H](O)[C@H]1S, ΔE -17 ± 1 kcal/mol   barrier 66 ± 1 kcal/mol
* C=N/C(C)=C/S.C=O, ΔE +26 ± 1 kcal/mol   barrier 69 ± 1 kcal/mol
* C=NC(C)C=S.C=O, ΔE +30 ± 1 kcal/mol   barrier 71 ± 2 kcal/mol
* C=NC(C)/C(S)=C\O, ΔE +2 ± 1 kcal/mol   barrier 72 ± 1 kcal/mol


# Fc1ccc(NC(=S)Nc2ccco2)cc1
* Fc1ccc(N/C(S)=N\c2ccco2)cc1, ΔE +8 ± 1 kcal/mol   barrier 32 ± 1 kcal/mol
* Fc1ccc(/N=C(\[S-])[NH2+]c2ccco2)cc1, ΔE +30 ± 1 kcal/mol   barrier 46 ± 1 kcal/mol


# Nc1ccc(NC(=S)NCC(=O)O)cc1
* Nc1ccc(/N=C(\[S-])[NH2+]CC(=O)O)cc1, ΔE +27 ± 1 kcal/mol   barrier 48 ± 1 kcal/mol
* Nc1ccc([NH2+]/C([S-])=N/CC(=O)O)cc1, ΔE +29 ± 1 kcal/mol   barrier 49 ± 1 kcal/mol
* NC1=CC/C(=N/C(=S)NCC(=O)O)C=C1, ΔE +29 ± 1 kcal/mol   barrier 83 ± 1 kcal/mol